Computed reactions, easiest found (electronic energies, gas phase; products apart; closed-shell steps only; machine-learned potential)

reaction, barrier, reaction energy (kcal/mol)
C=C/C=C(\C)SC>>C=C(/C=C\C)SC  39.9 ± 0.5  3.3 ± 0.5
C=C/C=C(\C)SC>>CSC1(C)C=CC1  46.1 ± 0.5  12.6 ± 0.5
C=C/C=C(\C)SC>>C/C=C\C1(C)CS1  75.9 ± 0.5  0.8 ± 0.5
C=C/C=C(\C)SC>>C=[S+][C-](C)/C=C/C  86.7 ± 0.5  29.4 ± 0.5
C=C/C=C(\C)SC>>C=C=CC=C.CS  92.0 ± 0.5  38.8 ± 0.5
C[C@](F)(N=O)[C@H](N)CN>>C/C(F)=N/O.N=CCN  31.4 ± 0.6  3.9 ± 0.7
C[C@](F)(N=O)[C@H](N)CN>>CC(F)(C=N)N=O.CN  104.5 ± 0.7  24.6 ± 0.7
C[C@](F)(N=O)[C@H](N)CN>>C=N.CC(F)(CN)N=O  107.4 ± 0.7  22.9 ± 0.6
COCNC=N>>COC/N=C/N  48.0 ± 0.4  1.1 ± 0.4
COCNC=N>>C=NC=N.CO  56.7 ± 0.4  24.2 ± 0.4
COCNC=N>>C#N.COCN  68.4 ± 0.4  14.7 ± 0.4
COCNC=N>>NC1COCN1  77.0 ± 0.4  -3.5 ± 0.4
COCNC=N>>C=O.CNC=N  82.8 ± 0.4  13.2 ± 0.4
COCNC=N>>C.N=CNC=O  91.1 ± 2.0  -13.5 ± 0.4
COCNC=N>>COCN=C=N.[H][H]  98.0 ± 0.4  33.6 ± 0.4
CCC(=N/O)/N=N/C>>CC/C(N=O)=N/NC  10.3 ± 0.6  8.7 ± 0.6
COOCCC(C)C>>CC(C)CC=O.CO  41.6 ± 2.0  -49.3 ± 0.3
CPC(N)/C=C/F>>C/P=C/C=C/F.N  49.3 ± 0.5  8.5 ± 0.5